Addition, calculated (gas phase, no zero-point energy; relative to separate molecules; closed-shell steps only)

reaction energy, barrier in kcal/mol
- C=C=CC1CO1.NOOC(=O)Cl → C#C[C@H]([C@H]1CO1)[C@@](O)(Cl)OON: -3.2 ± 0.8, 45.7 ± 0.9
- CC(=N)SN=O.S=NC1CN1 → CC(N)(SN=O)S/N=C1/CN1: -25.7 ± 2.1, 26.0 ± 2.1
- Cc1ososc1C.SCC1BO1 → C[C@H]1OSOS[C@]1(C)B1O[C@@H]1CS: -29.2 ± 0.9, 26.6 ± 1.1
- CC(=S)OC#N.C[SiH2]C(N)=O → C[C@H](OC#N)S[Si@@H](C)C(N)=O: -40.5 ± 0.8, 35.4 ± 0.8
- C#CC(O)(O)O.C=CCNSC → C=C(C/C=C/NSC)C(O)(O)O: -46.9 ± 0.8, 30.6 ± 0.9
- C=NC(N)C=O.CC1=CCO1 → C[C@H]1OC[C@@H]1C/N=C(\N)C=O: -41.9 ± 0.8, 26.4 ± 0.8